Calculated reactions (gas phase, electronic energies; products apart; closed-shell steps only; ±1.8 kJ/mol)

F[CH:2](/C=C\[CH3:1])[F:3] → F/[CH:2]=C/C=[CH2:1].[FH:3] (loss of hydrogen fluoride): broken C1-H4, C2-F3; formed F3-H4; barrier 268 kJ/mol   energy change 72 kJ/mol

C/[CH:1]=C\[CH:2](F)[F:3] → C[CH:1](/C=[CH:2]/F)[F:3] ([1,3] shift of a group): broken C2-F3; formed C1-F3; barrier 281 kJ/mol   energy change 22 kJ/mol

C/[CH:2]=[CH:1]\[CH:3](F)[F:4] → C[CH:2]1[C@H:1]([F:4])[C@H:3]1F (rearrangement): broken C3-F4; formed C1-F4, C2-C3; barrier 323 kJ/mol   energy change 78 kJ/mol

C/C=[CH:1]\[CH:2](F)[F:3] → CC=[C:1]=[CH:2]F.[FH:3] (loss of hydrogen fluoride): broken C1-H4, C2-F3; formed F3-H4; barrier 333 kJ/mol   energy change 143 kJ/mol


CC(C)C(C)(C)[O:1][C:2](C)(Cl)[CH3:3] → CC(C)C(C)(C)[OH:1].C[C:2](Cl)=[CH2:3] (fragmentation): broken O1-C2, C3-H4; formed O1-H4; barrier 284 kJ/mol   energy change 66 kJ/mol